Calculated reaction energies (gas phase, no zero-point energy; products apart; ±2 kJ/mol)

**C/C=N/C1=CCC(C)S1**
→ C[C@H]1C[C@@H]2C(=N[C@H]2C)S1: reaction energy 62 kJ/mol  (ring closure (ring of 4))
→ C=CC/C=C(S)/N=C/C: reaction energy 95 kJ/mol
→ C=CCCC(=S)/N=C/C: reaction energy 67 kJ/mol
→ C/C=N/C(=S)/C=C\CC: reaction energy 57 kJ/mol
**C=C(C(=O)O)C(C)Br**
→ Br.C=CC(=C)C(=O)O: reaction energy 86 kJ/mol  (loss of hydrogen bromide)
→ C[C@H](Br)[C@@]1(C)OC1=O: reaction energy 99 kJ/mol
→ C[C@H](Br)[C@]1(C)OC1=O: reaction energy 97 kJ/mol
→ C[C@]1(C(=O)O)C[C@@H]1Br: reaction energy 28 kJ/mol
**S=C=C1CO1**
→ C=C([O-])C#[S+]: reaction energy -24 kJ/mol  (ring opening)